Loss of hydrogen fluoride: 6 computed examples (gas phase, no zero-point energy; products apart; closed-shell steps only; ±0.6 kcal/mol)

reaction energy, barrier in kcal/mol
C[C@@]1(F)S[SiH2]CC[C@@H]1F>>C=C1S[SiH2]CCC1F.F  15.4  64.3
C=C[C@@](C)(F)[C@@H](C)F>>C=CC(=C)C(C)F.F  14.2  59.6
CO[C@@]1(Cl)CC[C@]1(F)Cl>>COC1(Cl)CC=C1Cl.F  17.9  72.3
COCC(F)C(=O)SC>>CO/C=C/C(=O)SC.F  2.4  67.1
C[C@@]1(F)S[SiH2]CC[C@@H]1F>>CC1(F)C=CC[SiH2]S1.F  16.6  62.7
FC1C=CSC1>>F.c1ccsc1  -7.1  45.5